Calculated reaction path (electronic energies, gas phase; ±0.03 eV)

NC(=O)CC(=O)OCCO → NC(=O)CC1(O)OCCO1

19
reactant, positions in Å
C -1.5 -0.9 -0.1
C -0.3 -0.0 0.1
O 0.2 0.3 1.2
O 0.2 0.3 -1.1
C 1.5 1.1 -1.0
C -2.8 -0.5 0.7
N -2.5 -0.0 1.9
O -3.9 -0.6 0.2
C 2.7 0.1 -1.0
O 2.6 -0.9 0.0
H -1.8 -0.8 -1.2
H -1.3 -1.9 0.1
H 1.5 1.7 -0.1
H 1.5 1.7 -1.9
H -1.6 0.2 2.2
H -3.3 0.2 2.5
H 2.7 -0.5 -2.0
H 3.6 0.7 -1.0
H 2.3 -0.4 0.8

19
transition state, 1.91 eV above the reactant
C -1.0 -1.2 -0.0
C 0.0 -0.1 0.1
O 0.4 0.3 1.4
O -0.0 0.8 -0.9
C 1.3 1.4 -1.0
C -2.4 -0.8 0.5
N -2.4 -0.1 1.7
O -3.4 -1.1 -0.0
C 2.2 0.2 -1.0
O 1.6 -0.7 -0.1
H -1.1 -1.4 -1.1
H -0.6 -2.0 0.5
H 1.5 2.1 -0.1
H 1.3 2.0 -1.9
H -1.5 0.2 2.1
H -3.2 0.2 2.1
H 2.2 -0.2 -2.0
H 3.2 0.4 -0.8
H 1.5 -0.2 1.0

19
product, 0.31 eV relative to the reactant
C -0.8 -1.3 0.1
C 0.3 -0.2 0.1
O 0.5 0.3 1.5
O -0.1 0.9 -0.6
C 1.2 1.5 -1.0
C -2.2 -0.8 0.5
N -2.3 -0.0 1.6
O -3.2 -1.1 -0.2
C 2.1 0.2 -1.2
O 1.5 -0.7 -0.3
H -0.9 -1.6 -0.9
H -0.5 -2.1 0.7
H 1.6 2.1 -0.2
H 1.0 2.0 -1.9
H -1.5 0.4 2.0
H -3.2 0.4 1.8
H 2.0 -0.2 -2.2
H 3.1 0.4 -1.0
H 1.2 -0.3 1.9

Changing bonds at start, saddle and product (Å; atoms numbered as listed): O10–H19 0.96, 1.21, 2.26; C2–O10 3.03, 1.75, 1.40; O3–H19 2.26, 1.25, 0.96